Calculated barriers (gas phase, no zero-point energy; relative to separate molecules; closed-shell steps only; ±4 kJ/mol)

CC(C)C1CC1.O=NCC1CC1

| product | barrier (kJ/mol) | kind |
|---|---|---|
| CC(C)C1CC1.O/N=C/C1CC1 | 234 |  |